Lowest calculated barriers found (electronic energies, gas phase; reactants and products apart; closed-shell steps only; machine-learned potential)

Reactions of C=C=C1C(Cl)=C(Br)CCC1C

| product | reaction energy (kcal/mol) | barrier (kcal/mol) |
|---|---|---|
| C=C1C2=C(Cl)[C@@]1(Br)CC[C@@H]2C | +35 ± 1 | 62 ± 1 |
| C=CC1=C(Cl)C(Br)=CCC1C | -11 ± 1 | 67 ± 1 |
| C#CC1=C=C(Br)CCC1C.Cl | +59 ± 1 | 86 ± 1 |

* * *

Reactions of CCC(O)/C=C/OC

| product | reaction energy (kcal/mol) | barrier (kcal/mol) |
|---|---|---|
| C/C=C\C=C\OC.O | +11 ± 1 | 67 ± 1 |
| C=C.COC/C=C/O | +29 ± 1 | 68 ± 1 |
| CCC=C=COC.O | +27 ± 1 | 77 ± 1 |
| C=COC.CCC=O | +14 ± 1 | 77 ± 1 |
| CC.CO/C=C/C=O | +8 ± 1 | 89 ± 1 |

* * *

Reactions of COC(S)(CO)CC=C=O

| product | reaction energy (kcal/mol) | barrier (kcal/mol) |
|---|---|---|
| COC1(CO)CCC(=O)S1 | -31 ± 1 | 37 ± 1 |
| CO.O=C=CCC(=S)CO | +16 ± 1 | 39 ± 1 |
| COC1(S)CCC(=O)OC1 | -28 ± 1 | 44 ± 1 |
| C=CC=O.COC(=S)CO | +7 ± 1 | 51 ± 1 |
| CO/C(=C\C=C=O)CO.S | +18 ± 1 | 59 ± 1 |
| CO[C@@]1(S)CCC(=O)[C@H]1O | -19 ± 1 | 73 ± 1 |
| CC=C=O.COC(=S)CO | +8 ± 1 | 77 ± 1 |

* * *

Reactions of N#CC#CCSC(=O)C(O)Cl

| product | reaction energy (kcal/mol) | barrier (kcal/mol) |
|---|---|---|
| N#CC#CCSC(O)(Cl)C=O | +11 ± 1 | 32 ± 1 |
| Cl.N#CC#CCSC(=O)C=O | +13 ± 1 | 48 ± 1 |
| C=C=C(C#N)OC(=S)C(O)Cl | +19 ± 1 | 48 ± 1 |
| N#CC1=C(OC(=S)C(O)Cl)C1 | +36 ± 1 | 65 ± 1 |
| [C-]#[N+]C#CCSC(=O)C(O)Cl | +28 ± 1 | 69 ± 1 |
| N#C/C(Cl)=C1\CSC(=O)C1O | -27 ± 1 | 74 ± 1 |
| N#CC#CCS/C(O)=C(\O)Cl | +17 ± 1 | 77 ± 1 |

* * *

Reactions of C=NC/C(C#CC)=C/CO

| product | reaction energy (kcal/mol) | barrier (kcal/mol) |
|---|---|---|
| C=NCC(=C=CC)/C=C/O | 0 ± 1 | 48 ± 1 |
| C=NCC1=CCO/C1=C/C | -24 ± 1 | 63 ± 1 |
| C=CC(=C=C(C)O)CN=C | -2 ± 1 | 66 ± 1 |
| C=NCC(=C=CC)C1CO1 | +15 ± 1 | 69 ± 1 |
| C=NCC1=C=C(C)OCC1 | +11 ± 1 | 79 ± 1 |

* * *

Reactions of CC(C)=C(C#N)C(O)[SiH3]

| product | reaction energy (kcal/mol) | barrier (kcal/mol) |
|---|---|---|
| CC(C)[C@@]1(C#N)[SiH2][C@H]1O | +12 ± 1 | 53 ± 1 |
| C=C(C)/C(C#N)=C/[SiH3].O | +7 ± 1 | 57 ± 1 |
| C=C(C)C(=C=N)C(O)[SiH3] | +27 ± 1 | 66 ± 1 |

* * *

Reactions of C1=NCCO1.C=C(Cl)C(=S)S

| product | reaction energy (kcal/mol) | barrier (kcal/mol) |
|---|---|---|
| [S-]/C(S)=C(\Cl)C[N+]1=COCC1 | +10 ± 1 | 16 ± 1 |
| SC1=C(Cl)CC2OCCN2S1 | -15 ± 1 | 25 ± 1 |
| C=C(Cl)C(S)(S)C1N=CCO1 | -8 ± 1 | 36 ± 1 |

* * *

Reactions of CC1(OC#N)CC1

| product | reaction energy (kcal/mol) | barrier (kcal/mol) |
|---|---|---|
| C=C1CC1.N=C=O | +6 ± 1 | 42 ± 1 |
| CC1=CC1.N=C=O | +17 ± 1 | 46 ± 1 |
| C=C1CC1.N#CO | +30 ± 1 | 58 ± 1 |
| CC1(N=C=O)CC1 | -25 ± 1 | 62 ± 1 |

* * *

Reactions of O/N=C\C(F)NS

| product | reaction energy (kcal/mol) | barrier (kcal/mol) |
|---|---|---|
| F.O=N/C=C/NS | +21 ± 1 | 29 ± 1 |
| NS.O=N/C=C/F | +37 ± 1 | 50 ± 1 |

* * *

Reactions of NB(O)[C@@]1(O)C[C@H]1S

| product | reaction energy (kcal/mol) | barrier (kcal/mol) |
|---|---|---|
| C=C(O)B(N)O.C=S | +16 ± 1 | 50 ± 1 |
| CC(O)(C=S)B(N)O | -12 ± 1 | 60 ± 1 |
| NB(O)/C(O)=C\CS | -10 ± 1 | 61 ± 2 |
| CC(S)C(=O)B(N)O | -19 ± 1 | 74 ± 1 |
| NB(O)C1=CC1S.O | +30 ± 1 | 80 ± 1 |
| N=[B-](O)C12CC1[SH+]2.O | +100 ± 1 | 90 ± 1 |

* * *

Reactions of C[C@@H]1CC(=O)[C@H](C)ON1

| product | reaction energy (kcal/mol) | barrier (kcal/mol) |
|---|---|---|
| C=C(O)C(C)O/N=C/C | +14 ± 1 | 50 ± 1 |
| C/C=C(\O)CC(C)N=O | +23 ± 1 | 51 ± 1 |
| C=CC(=O)CC(C)NO | +11 ± 1 | 67 ± 1 |
| C[C@@H]1O[C@@](C)(N)CC1=O | -40 ± 1 | 72 ± 1 |
| CC1=C(O)CC(C)NO1 | +10 ± 1 | 75 ± 1 |
| C[C@@H]1C[C@@]2(O)[C@H](C)ON12 | +30 ± 1 | 77 ± 1 |
| CN[C@@H]1CC(=O)[C@H](C)O1 | -29 ± 1 | 83 ± 1 |

* * *

Reactions of COCOCN1NCS1

| product | reaction energy (kcal/mol) | barrier (kcal/mol) |
|---|---|---|
| COCOC/N=[NH+]/C[S-] | +3 ± 1 | 29 ± 2 |
| C=[NH+]N([S-])COCOC | +3 ± 1 | 30 ± 1 |
| C=S.COCO/C=N\N | -7 ± 1 | 68 ± 1 |